Computed reactions and barriers (gas phase, electronic energies; reactants and products apart; closed-shell steps only; machine-learned potential)

C1NC1C[C:1]#[CH:2].O[BH2:3]>>O[BH:3]/[CH:2]=[CH:1]/CC1CN1
broken B3–H4; formed C1–H4, C2–B3
activation energy 16.2 ± 0.6 kcal/mol; reaction energy -49.3 ± 0.6 kcal/mol

B[OH:3].C#CCC1[CH2:1][NH:2]1>>B[O:3][CH2:1]C(CC#C)[NH2:2]
broken C1–N2, O3–H4; formed C1–O3, N2–H4
activation energy 51.4 ± 0.6 kcal/mol; reaction energy -26.4 ± 0.6 kcal/mol

B[OH:3].C1NC1C[C:1]#[CH:2]>>B[O:3][C:1](CC1CN1)=[CH2:2]
broken O3–H4; formed C1–O3, C2–H4
activation energy 55.9 ± 0.6 kcal/mol; reaction energy -28.3 ± 0.6 kcal/mol

C#CCC1CN1.[BH2:1][OH:2]>>C#CCC1CN1.[BH:1]=[O:2].[H:3][H:4]
broken B1–H3, O2–H4; formed H3–H4
activation energy 64.8 ± 0.6 kcal/mol; reaction energy +14.3 ± 0.6 kcal/mol

O[BH2:3].c1c[cH:2]cc(OC2CN2)[cH:1]1>>O[BH:3][C@@H:1]1C=C[CH2:2]C=C1O[C@@H]1CN1
broken B3–H4; formed C1–B3, C2–H4
activation energy 43.9 ± 0.9 kcal/mol; reaction energy -0.4 ± 0.9 kcal/mol

O[BH2:3].c1cc[c:2]([O:1]C2CN2)cc1>>O[BH:3][O:1]C1CN1.c1cc[cH:2]cc1
broken O1–C2, B3–H4; formed O1–B3, C2–H4
activation energy 47.5 ± 0.9 kcal/mol; reaction energy -44.6 ± 0.8 kcal/mol

FC(F)(F)[O:2][CH:1]1CN1.O[BH2:3]>>C1N[CH2:1]1.O[BH:3][O:2]C(F)(F)F
broken C1–O2, B3–H4; formed C1–H4, O2–B3
activation energy 42.4 ± 0.7 kcal/mol; reaction energy -44.9 ± 0.7 kcal/mol

FC(F)C1N[CH2:1]1.O[BH2:2]>>O[BH:2][C@@H:1]1N[C@H]1C(F)F.[H:3][H:4]
broken C1–H3, B2–H4; formed C1–B2, H3–H4
activation energy 40.6 ± 0.6 kcal/mol; reaction energy -1.6 ± 0.6 kcal/mol

FC(F)[CH:1]1CN1.O[BH2:2]>>O[BH:2][C:1]1(C(F)F)CN1.[H:3][H:4]
broken C1–H3, B2–H4; formed C1–B2, H3–H4
activation energy 40.6 ± 0.6 kcal/mol; reaction energy -2.9 ± 0.6 kcal/mol

FC(F)[CH:2]1N[CH2:1]1.O[BH2:3]>>O[BH:3][CH:2](N[CH3:1])C(F)F
broken C1–C2, B3–H4; formed C1–H4, C2–B3
activation energy 50.4 ± 0.6 kcal/mol; reaction energy -35.5 ± 0.6 kcal/mol

B[OH:3].FC(F)[CH:2]1N[CH2:1]1>>B[O:3][CH:2](N[CH3:1])C(F)F
broken C1–C2, O3–H4; formed C1–H4, C2–O3
activation energy 75.1 ± 0.6 kcal/mol; reaction energy -21.7 ± 0.6 kcal/mol

C[C:3]#[C:2]C1C[NH:1]1.O[BH2:4]>>C[C:3]1=[C:2]([BH2-:4]O)C2C[NH+:1]21
formed N1–C3, C2–B4
activation energy 41.9 ± 0.6 kcal/mol; reaction energy +26.8 ± 0.6 kcal/mol

C(#[C:2]C1C[NH:1]1)[CH3:3].O[BH2:4]>>O[BH2-:4][C:2](=C=[CH2:3])C1C[NH2+:1]1
broken C3–H5; formed N1–H5, C2–B4
activation energy 44.4 ± 0.6 kcal/mol; reaction energy +20.5 ± 0.6 kcal/mol

B[OH:3].CC#C[CH:2]1C[NH:1]1>>B[O:3][CH:2](C#CC)C[NH2:1]
broken N1–C2, O3–H4; formed N1–H4, C2–O3
activation energy 44.6 ± 0.6 kcal/mol; reaction energy -24.8 ± 0.6 kcal/mol

B[OH:3].C[C:2]#[C:1]C1CN1>>B[O:3]/[C:2](C)=[CH:1]/C1CN1
broken O3–H4; formed C1–H4, C2–O3
activation energy 54.1 ± 0.6 kcal/mol; reaction energy -26.3 ± 0.6 kcal/mol

B[OH:3].C[C:2]#[C:1]C1CN1>>B[O:3]/[C:1](C1CN1)=[CH:2]/C
broken O3–H4; formed C1–O3, C2–H4
activation energy 55.1 ± 0.6 kcal/mol; reaction energy -23.4 ± 0.6 kcal/mol

COc1ccc([CH:2]2N[CH2:1]2)cc1.O[BH2:3]>>COc1ccc([CH:2](N[CH3:1])[BH:3]O)cc1
broken C1–C2, B3–H4; formed C1–H4, C2–B3
activation energy 46.3 ± 0.9 kcal/mol; reaction energy -32.1 ± 0.9 kcal/mol

C1NC1[OH:1].[NH2:2][OH:3]>>C1NC1[OH:1].[NH3+:2][O-:3]
broken O1–H4, O3–H5; formed O1–H5, H4–N2
activation energy 18.2 ± 0.5 kcal/mol; reaction energy +24.5 ± 0.4 kcal/mol

CS(=O)(=O)C1CN1.[NH2:1][OH:2]>>CS(=O)(=O)C1CN1.[NH3+:1][O-:2]
broken O2–H3; formed N1–H3
activation energy 49.0 ± 0.7 kcal/mol; reaction energy +24.5 ± 0.6 kcal/mol

C[S:1](=O)(C1CN1)=[O:2].O[NH2:3]>>C[S:1](=O)(C1CN1)([OH:2])[NH:3]O
broken N3–H4; formed S1–N3, O2–H4
activation energy 54.2 ± 0.7 kcal/mol; reaction energy +47.3 ± 0.7 kcal/mol